Easiest reactions found, calculated (gas phase, no zero-point energy; relative to separate molecules; from a machine-learned potential, ±1 kcal/mol)

Reactant: COS(=O)(=O)OCc1ccco1.CS
Product: COS(=O)(O)(OCc1ccco1)SC
Barrier: 49 kcal/mol
Reaction energy: +47 kcal/mol